Lowest calculated barriers found (gas phase, electronic energies; relative to the pair in contact; products in contact; ±1 kcal/mol)

From CC(=O)c1ccc([N+](=O)[O-])cc1.[Br-]
* CC(=O)c1ccc(Br)cc1.O=N[O-], barrier 40.1 kcal/mol; reaction energy 20.2 kcal/mol
* CC(=O)c1ccc(N=O)cc1.[O-]Br, barrier 65.9 kcal/mol; reaction energy 62.7 kcal/mol